Calculated relative energies of isomers, kcal/mol (electronic energies, gas phase; best shapes found; from a machine-learned potential, ±0.6 kcal/mol)

isomer,energy
CS/C=C(/C)N,0.0
CS/C(C)=C\N,2.4
CSC(C)C=N,5.5
CS[C@@H]1C[C@@H]1N,17.3

isomer,energy
CCC1O[SiH2]CSN1C,0.0
C=CC(O)N(C)SC[SiH3],53.7
C[C@@H]1O[C@H]1N(C)SC[SiH3],60.7

isomer,energy
C=C(C=P)C(C)CC,0.0
C=C(CC)/C(C)=C\P,2.6
CC/C(C)=C\CC=P,3.4
CC/C(C)=C1/CC1P,16.7

isomer,energy
C#CC/C(=N\CCl)OC,0.0
C=NC1(OC)C=C(Cl)C1,4.9
C=NC1(OC)C/C1=C\Cl,18.2